Calculated reaction path (gas phase, no zero-point energy; machine-learned potential, ±0.6 kcal/mol)

CSC(C)(N)N(C=O)CN → CC(=N)N(C=O)CN.CS (loss of methanethiol)

Start (Å)
C 1.17 -2.28 -1.38
S -0.19 -1.55 -0.45
C 0.56 0.07 0.08
C 1.09 0.86 -1.10
N 1.63 -0.11 1.02
N -0.55 0.77 0.72
C -0.49 1.29 1.98
O -1.44 1.87 2.50
C -1.81 1.00 -0.01
N -2.94 0.24 0.44
H 1.32 -1.78 -2.34
H 2.09 -2.27 -0.80
H 0.89 -3.32 -1.56
H 1.49 1.81 -0.74
H 1.89 0.31 -1.60
H 0.31 1.06 -1.83
H 1.42 -0.85 1.68
H 2.48 -0.36 0.53
H 0.46 1.15 2.49
H -1.63 0.78 -1.05
H -2.04 2.06 0.10
H -2.77 -0.75 0.36
H -3.13 0.46 1.41

Saddle point (Å), 35.4 kcal/mol above the start
C 0.42 -2.84 -1.03
S -0.68 -1.95 0.11
C 0.84 0.55 0.13
C 1.20 0.94 -1.27
N 1.64 -0.28 0.80
N -0.18 1.13 0.77
C -0.28 1.08 2.17
O -1.25 1.49 2.75
C -1.40 1.64 0.04
N -2.53 0.79 0.13
H 0.02 -2.81 -2.05
H 1.43 -2.41 -1.06
H 0.52 -3.88 -0.74
H 0.87 1.94 -1.52
H 2.28 0.88 -1.37
H 0.75 0.21 -1.95
H 1.07 -1.05 1.21
H 2.41 -0.63 0.25
H 0.62 0.70 2.66
H -1.11 1.77 -0.99
H -1.63 2.61 0.48
H -2.30 -0.15 -0.18
H -2.87 0.74 1.08

Product (Å), 4.8 kcal/mol from the start
C 0.51 -3.04 -1.03
S -0.89 -2.42 -0.07
C 0.98 0.64 0.20
C 1.08 0.83 -1.29
N 1.79 -0.06 0.90
N -0.08 1.29 0.83
C -0.13 1.35 2.21
O -1.10 1.77 2.81
C -1.26 1.81 0.12
N -2.41 0.94 0.09
H 0.10 -3.51 -1.92
H 1.17 -2.23 -1.33
H 1.07 -3.79 -0.47
H 1.10 1.88 -1.57
H 1.99 0.35 -1.65
H 0.23 0.36 -1.79
H -0.17 -1.87 0.91
H 2.54 -0.41 0.31
H 0.78 0.99 2.70
H -0.97 2.05 -0.89
H -1.55 2.72 0.63
H -2.17 0.03 -0.30
H -2.75 0.79 1.03

Changing bonds at start, saddle and product (Å; atoms numbered as listed): S2–C3 1.86, 2.92, 3.60; N5–H17 1.01, 1.04, 2.68; S2–H17 2.76, 2.26, 1.34


O=C(O)N1CCN=N1 → C1CNN=N1.O=C=O (loss of carbon dioxide)

Start (Å)
C 0.39 -0.23 1.70
N -0.83 -0.99 1.31
N -1.15 -0.71 0.15
N -0.28 0.19 -0.43
C 0.91 0.36 0.39
C -0.28 0.34 -1.82
O 0.61 0.89 -2.39
O -1.36 -0.15 -2.42
H 0.07 0.53 2.41
H 1.08 -0.91 2.19
H 1.18 1.41 0.47
H 1.75 -0.19 -0.04
H -1.92 -0.60 -1.77

Saddle point (Å), 44.4 kcal/mol above the start
C 0.34 -0.16 1.67
N -0.49 -1.31 1.27
N -0.93 -1.20 0.13
N -0.48 0.05 -0.49
C 0.58 0.59 0.37
C -0.16 -0.17 -2.02
O 0.84 -0.69 -2.40
O -1.20 0.40 -2.49
H -0.23 0.40 2.40
H 1.25 -0.53 2.14
H 0.48 1.66 0.46
H 1.54 0.33 -0.09
H -1.37 0.59 -1.20

Product (Å), -4.5 kcal/mol from the start
C 0.53 -0.39 1.33
N -0.62 -1.28 1.06
N -1.38 -0.76 0.22
N -0.89 0.47 -0.24
C 0.11 0.94 0.73
C 0.45 -0.66 -2.60
O 1.31 -0.97 -1.88
O -0.39 -0.35 -3.33
H 0.72 -0.36 2.40
H 1.39 -0.82 0.82
H -0.33 1.61 1.47
H 0.92 1.45 0.22
H -1.66 1.07 -0.45

Bond lengths, start to saddle to product (Å; atoms in order): N4–C6 1.39, 1.58, 2.94; O8–H13 0.97, 1.31, 3.46; N4–H13 2.25, 1.26, 1.01